Lowest calculated barriers found (gas phase, no zero-point energy; reactants and products apart; closed-shell steps only; ±2 kJ/mol)

Reactant: BC(=C)OC(C)(S)CO
Product: BC(C)=O.CC(=S)CO
Barrier: 153 kJ/mol
Reaction energy: 42 kJ/mol

Reactant: CC(C)(P)SO.O/C=C(/O)S
Product: CC(C)(P)SC(O)(S)C(O)O
Barrier: 203 kJ/mol
Reaction energy: -137 kJ/mol

Reactant: CC[C@@H](C)[C@](C)(O)COC
Product: CCC(C)/C(C)=C/OC.O
Barrier: 299 kJ/mol
Reaction energy: 52 kJ/mol

Reactant: CC[C@@H](C)[C@](C)(O)COC
Product: CCCC.COCC(C)=O
Barrier: 394 kJ/mol
Reaction energy: 53 kJ/mol

Reactant: CC[C@@H](C)[C@](C)(O)COC
Product: C=C(O)C(C)CC.COC
Barrier: 480 kJ/mol
Reaction energy: 98 kJ/mol

Reactant: CC(C=O)[SiH2]C=S
Product: C/C=C/O[SiH2]C=S
Barrier: 114 kJ/mol
Reaction energy: -57 kJ/mol

Reactant: CC(C=O)[SiH2]C=S
Product: CC1=COC(S)[SiH2]1
Barrier: 138 kJ/mol
Reaction energy: -11 kJ/mol

Reactant: CC(C=O)[SiH2]C=S
Product: C[C@@H](C=O)[Si@@H]1CS1
Barrier: 188 kJ/mol
Reaction energy: -94 kJ/mol

Reactant: CC(C=O)[SiH2]C=S
Product: C[C@@H]1[SiH]=CS[C@H]1O
Barrier: 193 kJ/mol
Reaction energy: 46 kJ/mol

Reactant: CC(C=O)[SiH2]C=S
Product: C[C@@H]1[SiH]=CS[C@@H]1O
Barrier: 197 kJ/mol
Reaction energy: 50 kJ/mol

Reactant: CC(C=O)[SiH2]C=S
Product: CC(C=O)/[SiH]=C\S
Barrier: 220 kJ/mol
Reaction energy: 69 kJ/mol

Reactant: CC(C=O)[SiH2]C=S
Product: CC1COSC=[SiH]1
Barrier: 229 kJ/mol
Reaction energy: 105 kJ/mol

Reactant: CC(C=O)[SiH2]C=S
Product: C/C(=C/O)[SiH2]C=S
Barrier: 259 kJ/mol
Reaction energy: 22 kJ/mol

Reactant: C=C(C[C@@]1(C)N[C@H]1O)N=O
Product: CC12C/C(=N/[O-])C[NH+]1C2O
Barrier: 139 kJ/mol
Reaction energy: 70 kJ/mol

Reactant: C=C(C[C@@]1(C)N[C@H]1O)N=O
Product: C=C(CC(C)(N)C=O)N=O
Barrier: 180 kJ/mol
Reaction energy: -71 kJ/mol

Reactant: C=C(C[C@@]1(C)N[C@H]1O)N=O
Product: C=C(C[C-](C)/[NH+]=C/O)N=O
Barrier: 197 kJ/mol
Reaction energy: 115 kJ/mol

Reactant: C=C(C[C@@]1(C)N[C@H]1O)N=O
Product: C[C@@]12C[C@](C)(N=O)O[C@@H]1N2
Barrier: 260 kJ/mol
Reaction energy: -42 kJ/mol

Reactant: C=C(C[C@@]1(C)N[C@H]1O)N=O
Product: C=C(CC1(C)C=N1)N=O.O
Barrier: 288 kJ/mol
Reaction energy: 99 kJ/mol

Reactant: C=C(C[C@@]1(C)N[C@H]1O)N=O
Product: C=C(CC(C)/N=C/O)N=O
Barrier: 288 kJ/mol
Reaction energy: -82 kJ/mol

Reactant: C/C=C(\C#N)OCS
Product: C=S.CCC(=O)C#N
Barrier: 161 kJ/mol
Reaction energy: 50 kJ/mol

Reactant: C/C=C(\C#N)OCS
Product: C/C=C(/O)C#N.C=S
Barrier: 197 kJ/mol
Reaction energy: 75 kJ/mol